Calculated reaction energies (electronic energies, gas phase; products apart; machine-learned potential, ±0.03 eV)

reaction, reaction energy (eV)
C=C(C)C(=O)OC(=N)S>>C=C(C)C(=O)O.N=C=S,-0.18
C=C(C)C(=O)OC(=N)S>>C=C(C)C(=O)OC(N)=S,-0.49
C=C(C)C(=O)OC(=N)S>>CC(=C=O)CNC(=O)S,-0.10
C=C(C)C(=O)OC(=N)S>>CC1(C)NC(=S)OC1=O,-1.19
C=C(C)C(=O)OC(=N)S>>CC1(C)SC(=N)OC1=O,-0.90
C=C(C)C(=O)OC(=N)S>>C=C(C)C(=O)OC#N.S,+0.96